Calculated reaction energies (gas phase, no zero-point energy; products apart; closed-shell steps only; from a machine-learned potential, ±0.5 kcal/mol)

{
 "reactant": "CC(=O)/C=C/CC1CC1",
 "reactions_kcal_mol": [
  {
   "product": "C=CCC/C=C/C(C)=O",
   "reaction_energy": -5.3
  }
 ]
}

{
 "reactant": "FC/C=C\\CCCl",
 "reactions_kcal_mol": [
  {
   "product": "C=C/C=C\\CF.Cl",
   "reaction_energy": 15.3,
   "type": "loss of hydrogen chloride"
  },
  {
   "product": "C=C/C=C/CCl.F",
   "reaction_energy": 7.2,
   "type": "loss of hydrogen fluoride"
  },
  {
   "product": "C=C=CCCCl.F",
   "reaction_energy": 21.6,
   "type": "loss of hydrogen fluoride"
  },
  {
   "product": "C=C/C=C/F.CCl",
   "reaction_energy": 20.4,
   "type": "loss of chloromethane"
  }
 ]
}

{
 "reactant": "OP1[C@@H]2C[C@@H]2[C@@]1(Cl)Br",
 "reactions_kcal_mol": [
  {
   "product": "O/P=C/C/C=C(\\Cl)Br",
   "reaction_energy": 2.0
  },
  {
   "product": "[O-]P1[Br+]C1(Cl)C1CC1",
   "reaction_energy": 3.4
  },
  {
   "product": "O=PC(Cl)(Br)C1CC1",
   "reaction_energy": 0.4
  },
  {
   "product": "O=P[C@@H]1C[C@@H]1[C@@H](Cl)Br",
   "reaction_energy": -2.3
  }
 ]
}